Isomers by computed energy, kJ/mol (gas phase, electronic energies; best shapes found; machine-learned potential, ±3 kJ/mol)

CC1=C(N)[C@](C)(N)[C@@H](C)C1 < C[C@H]1C[C@@H](C)C(=N)[C@]1(C)N < C[C@H]1C[C@H](C)[C@@](C)(N)C1=N < CCC/C(C)=C(/N)C(C)=N < C[C@@]1(N)[C@@H]2C[C@@](C)(C2)[C@@H]1N
0, 2, 7, 64, 76

NC(=O)COO < N=C(O)COO < NC1(O)COO1
0, 58, 88

CC/C(C)=C/C(=O)NN < C=C(/C=C(\O)NN)CC < CCC(C)=C=C(O)NN
0, 98, 171

CC(Cl)C(=O)OCO < C[C@H]1OCO[C@]1(O)Cl < C[C@H]1OCO[C@@]1(O)Cl < CC(OCO)C(=O)Cl < C/C(OCO)=C(\O)Cl
0, 57, 58, 61, 143